Calculated reactions (electronic energies, gas phase; closed-shell steps only; machine-learned potential)

reaction, barrier (kJ/mol)
C[C@]1(O)N[C@@H](S)[C@@](F)([SiH3])O1 >> CC(=O)N[C@@H](S)[C@@](O)(F)[SiH3]  123 ± 3
C[C@]1(O)N[C@@H](S)[C@@](F)([SiH3])O1 >> CC1=N[C@@H](S)[C@@](F)([SiH3])O1.O  215 ± 3
CPCC(=O)N(C)C >> CP/C=C(\O)N(C)C  247 ± 2
CPCC(=O)N(C)C >> CN(C)C1(O)CPC1  304 ± 2
CPCC(=O)N(C)C >> C=PC.CN(C)C=O  346 ± 2
CPCC(=O)N(C)C >> CN(C)C1CP(C)O1  383 ± 2
CPCC(=O)N(C)C >> C=NC.CPCC=O  387 ± 2
C/C=C(\C)C1(O)NN1 >> C/C=C(\C)[C-](O)[NH+]=N  167 ± 2
C/C=C(\C)C1(O)NN1 >> C/C=C(\C)C(=O)NN  173 ± 2
C/C=C(\C)C1(O)NN1 >> C/C=C(\C)C1=NN1.O  264 ± 2
C/C=C(\C)C1(O)NN1 >> C/C=C(\C)C(=N)NO  283 ± 9
C/C=C(\C)C1(O)NN1 >> CCC1(C)OC12NN2  287 ± 2